Loss of hydrogen chloride, calculated reaction energy and barrier (gas phase, no zero-point energy; products apart; closed-shell steps only; ±0.6 kcal/mol)

reaction energy, barrier in kcal/mol
COC(N)(Cl)COC(C)C | COC(=N)COC(C)C.Cl | 7.5 | 14.1
ON(Cl)C1CN1O | Cl.O=NC/C=N/O | -22.9 | 19.5
N[C@@H](Cl)CC1=CC[C@@H]1O | Cl.N=CCC1=CCC1O | 15.5 | 28.5
S=C(NCCl)Nc1cccs1 | Cl.c1csc(NC2=NCS2)c1 | 29.1 | 38.5
C[C@@H](F)[C@](O)(Cl)CC=O | CC(F)C(=O)CC=O.Cl | 11.9 | 38.6
CC(C)/C(=C(\O)Cl)C(C)(N)[SiH3] | CC(C)C(=C=O)C(C)(N)[SiH3].Cl | 4.4 | 39.8
N=C(Cl)C#CBr | Cl.N#CC#CBr | 1.7 | 43.0
CS(=O)NC(=S)NCCl | C=NC(=S)NS(C)=O.Cl | 24.4 | 43.6
C/C=C\CC(N)(O)CCl | C/C=C\CCC(N)=O.Cl | -5.8 | 57.7
NCCCC(=O)CCCl | C=CC(=O)CCCN.Cl | 19.8 | 62.6